Lowest calculated barriers found (gas phase, electronic energies; relative to separate molecules; products apart, ions in contact; ±0.03 eV)

# C=NC(F)=C=S.CC1CPC1
  C=[N+]=C(F)C([S-])=[PH]1CC(C)C1   Ea = 0.12 eV, ΔE = -1.23 eV
  C=N[C@@]1(F)S[C@H]1CC1CPC1   Ea = 1.96 eV, ΔE = -1.51 eV
  CC1CP(CNC(F)=C=S)C1   Ea = 2.91 eV, ΔE = -0.84 eV
# CCC(=N)CS.O/C(S)=C(\F)Cl
  CCC(=[NH2+])CS.O/C([S-])=C(\F)Cl   Ea = -0.08 eV, ΔE = -0.15 eV
  CCC(=N)CS.O=C(S)C(F)Cl   Ea = 0.67 eV, ΔE = -0.83 eV
# CNCC#CF.PC1=CS1
  CNCC1=C(F)[S+]2[C-](P)C12   Ea = 0.55 eV, ΔE = -1.15 eV
  CNC/C(=C\F)C1SC1=P   Ea = 1.06 eV, ΔE = -3.61 eV
# BC[SiH2]C=O.CN(O)CN=N
  BC[SiH](C=O)NNCN(C)O   Ea = 1.51 eV, ΔE = -1.78 eV
# CC1=C=NCOS1
  C=O.CC(=S)C#N   Ea = 0.25 eV, ΔE = -1.11 eV
# C=CC[C@@]1(C)C[C@](F)(Br)[C@@H]1O
  Br.C=CC[C@@]1(C)C=C(F)[C@@H]1O   Ea = 2.23 eV, ΔE = 1.18 eV
  C=CC.CC1=C[C@](F)(Br)[C@@H]1O   Ea = 2.54 eV, ΔE = 1.12 eV
  C=C1C[C@](F)(Br)[C@@H]1O.C=CC   Ea = 2.65 eV, ΔE = 1.17 eV
  C=CC[C@@]1(C)C=C(Br)[C@@H]1O.F   Ea = 3.06 eV, ΔE = 0.84 eV
  C[C@@H]1C[C@@]2(C)C[C@](F)(Br)[C@@H]2O1   Ea = 3.44 eV, ΔE = 0.95 eV
  C=CC[C@@H](C)C[C@](F)(Br)C=O   Ea = 3.56 eV, ΔE = -0.23 eV
  O[C@@H]1C2(CCCC2)C[C@]1(F)Br   Ea = 4.47 eV, ΔE = -0.66 eV